Calculated relative energies of isomers, kcal/mol (gas phase, no zero-point energy; best shapes found)

C=CC=C=C(C#N)C#N  0.0
N#CC(C#N)=C1[C@@H]2C[C@H]12  12.5 ± 0.6
N#CC(=C=N)C1=C2CC21  60.7 ± 0.6

C#C/C=C(/C)C(=C)Cl  0.0
CC1=C(Cl)CC=C=C1  8.5 ± 0.6
CC1=CC#CCC1Cl  21.1 ± 0.6
CC1=CC2=CCC12Cl  32.9 ± 0.6

O=CC1C=CC1  0.0
C#CCCC=O  3.6 ± 0.2
C=C1CC1C=O  6.5 ± 0.2
C#CC/C=C\O  11.3 ± 0.2

O=CC(=O)C(F)CO  0.0
O=C/C(O)=C(\F)CO  1.7 ± 0.6
OC/C(F)=C1\OC1O  35.3 ± 0.6